Calculated reaction energies (electronic energies, gas phase; reactants and products apart; closed-shell steps only; machine-learned potential, ±0.7 kcal/mol)

From C#CC1(O)OCN(CC)S1

| product | reaction energy (kcal/mol) |
|---|---|
| C#CC(=O)O.C=[N+]([S-])CC | 9.1 |
| C#CC(=O)SN(CC)CO | -6.9 |
| C=C=C(O)SN(C=O)CC | -16.7 |
| CCN1COC=C=C(O)S1 | 8.4 |

* * *

From SCC1CCC1.c1c[nH]cn1

| product | reaction energy (kcal/mol) |
|---|---|
| C1=NC(SCC2CCC2)NC1 | 6.7 |
| C1=NC(SCC2CCC2)CN1 | -0.5 |
| SCC1(C2C=NCN2)CCC1 | 4.0 |
| SC[C@@H]1CC[C@@H]1[C@@H]1CN=CN1 | -1.9 |

* * *

From C=CC(=C)C.CC(=O)CCS

| product | reaction energy (kcal/mol) |
|---|---|
| C=C(C)CCSCCC(C)=O | -17.9 |

* * *

From C=COC.[N-]=[N+]=NCC(F)(F)F

| product | reaction energy (kcal/mol) |
|---|---|
| COC1CN(CC(F)(F)F)N=N1 | -26.9 |
| COC1CN1/N=N/CC(F)(F)F | 4.7 |
| COC1CN1/N=N\CC(F)(F)F | 10.3 |
| CO[C@@H](C)[C@H](N=[N+]=[N-])C(F)(F)F | -22.2 |

* * *

From C#N.C[Si](C)(C)CS

| product | reaction energy (kcal/mol) |
|---|---|
| C[Si](C)(C)CSC=N | -12.7 |
| C[Si](C)(C)/N=C\CS | -17.7 |
| C/C=N\[Si](C)(C)CS | -16.6 |
| C[Si](C)(C)CC#N.S | -13.2 |
| C[Si](C)(CS)CC=N | -8.1 |

* * *

From C/C=C/C=N/C(C)=O

| product | reaction energy (kcal/mol) |
|---|---|
| C=C(O)/N=C/C=C/C | 15.0 |
| C/C=C/C=N.C=C=O | 32.8 |